Calculated barriers (electronic energies, gas phase; relative to separate molecules; closed-shell steps only; from a machine-learned potential)

BCCC=O.[C-]1=CCC=[NH+]1

| product | barrier (eV) | kind |
|---|---|---|
| BCCC(O)c1ccc[nH]1 | 0.41 ± 0.03 | addition |

---

CC(CS)N=[N+]=[N-]

| product | barrier (eV) | kind |
|---|---|---|
| CC(=N)CS.N#N | 1.76 ± 0.09 | loss of nitrogen |
| C/N=C\CS.N#N | 1.85 ± 0.09 | loss of nitrogen |
| C/N=C/CS.N#N | 1.89 ± 0.09 | loss of nitrogen |
| C/C=N\CS.N#N | 1.89 ± 0.09 | loss of nitrogen |
| C=CCS.[N-]=[N+]=N | 1.94 ± 0.02 |  |
| C/C=C/S.[N-]=[N+]=N | 1.96 ± 0.02 |  |
| CC1CS[N+](=[N-])N1 | 2.01 ± 0.02 |  |
| CC1CS[N+]([NH-])=N1 | 2.80 ± 0.02 |  |
| C/C(CS)=N/N=N | 2.83 ± 0.02 | [1,4] hydrogen shift |

---

CS(=O)(=O)c1cnco1

| product | barrier (eV) | kind |
|---|---|---|
| C=S(=O)(O)c1cnco1 | 2.77 ± 0.03 | [1,3] hydrogen shift |
| CS(=O)(=O)C=C=NC=O | 3.75 ± 0.03 |  |
| CC1N=CC(=S(=O)=O)O1 | 3.96 ± 0.03 | [1,5] shift of a group |